Loss of formaldehyde, calculated (electronic energies, gas phase; products apart, ions in contact; closed-shell steps only; machine-learned potential, ±2 kJ/mol)

(barrier, reaction energy; kJ/mol)
C=C=C/N=C(/CCO)NC → C=C=CNC(=C)NC.C=O: 169, +116
C/C=C(\O)C(C)(C)OC → C=O.CCC(O)=C(C)C: 216, +62
COC1(Cl)OC[BH-]2C[S+]21 → C=O.C[BH-]1COC(Cl)=[S+]1: 240, +63
COCOC(C)SC → C=O.COC(C)SC: 264, +61
C=[N+](C)COC → C=O.C[NH+]1CC1: 382, +23
COC(=O)CC(C)(O)CO → C=O.COC(=O)CC(C)O: 426, +95